Isomers, calculated energies in kJ/mol (gas phase, electronic energies; best shapes found; ±3 kJ/mol)

O=C(/C=C\O)COC(F)(F)F < O=C/C=C(\O)COC(F)(F)F < O=CCC(=O)COC(F)(F)F < O/C=C\C(O)=C/OC(F)(F)F < OC=C=C(O)COC(F)(F)F
0, 4, 22, 74, 153

---

CC[C@@H]1C(C)=CS[C@]1(O)CC < CCC/C(C)=C\SC(=O)CC < CCC(=O)[C@H](CC)[C@H](C)C=S
0, 1, 35